C1=C(C2CCC2)CC1 with 9 partners: lowest calculated barriers found (gas phase, no zero-point energy; relative to separate molecules; from a machine-learned potential)

barrier and reaction energy in kcal/mol
phosphaethene → CPC1CCC1=C1CCC1   15.4 ± 0.7   -31.6 ± 0.7
pyridine → C1=C[C@@H]2N=C[C@H]1[C@@]1(C3CCC3)CC[C@@H]21   29.0 ± 1.0   -9.8 ± 1.0
hydrogen cyanide → N=CC1CCC1=C1CCC1   33.9 ± 0.7   -11.3 ± 0.7
1,3-butadiene → C=C[C@@H](C)[C@]1(C2CCC2)C=CC1   35.3 ± 0.5   -19.4 ± 0.5
methanethiol → CSC1(C2CCC2)CCC1   40.9 ± 0.7   -26.6 ± 0.7
methyl vinyl ether → COCCC1(C2CCC2)C=CC1   41.2 ± 0.5   -18.1 ± 0.5
hydrogen fluoride → FC1(C2CCC2)CCC1   41.4 ± 0.6   -19.8 ± 0.6
hydrogen sulfide → SC1(C2CCC2)CCC1   41.5 ± 0.7   -24.1 ± 0.6
silane → [SiH3][C@@H]1CC[C@H]1C1CCC1   47.8 ± 0.6   -31.4 ± 0.6